Computed barriers and reaction energies (electronic energies, gas phase; products apart; machine-learned potential, ±0.6 kcal/mol)

reactant: C=C1C(C)C[O:3][C:2](=O)[BH:1]1
product: C=C1C(C)C[O:3][BH:1]1.[O+]#[C-:2]
bonds: broken B1-C2, C2-O3; formed B1-O3
barrier: 9.2 kcal/mol
reaction energy: -24.2 kcal/mol

reactant: C=C1C(C)[CH2:4][O:3][C:2](=O)[BH:1]1
product: C=C(C(C)[CH:4]=[O:3])[BH2-:1][C:2]#[O+]
bonds: broken C2-O3, C4-H5; formed B1-H5
barrier: 38.5 kcal/mol
reaction energy: 5.1 kcal/mol

reactant: C=C1[BH:1][C:2](=[O:3])[O:4][CH2:5][CH:6]1C
product: C=C([BH:1][OH:3])[C:6](C)=[CH2:5].[C-:2]#[O+:4]
bonds: broken B1-C2, C2-O3, O4-C5, C6-H7; formed B1-O3, O3-H7
barrier: 68.9 kcal/mol
reaction energy: -21.6 kcal/mol

reactant: C=C1BC(=O)[O:1][CH2:2][CH:3]1C
product: C=C(BC(=O)[OH:1])[C:3](C)=[CH2:2]
bonds: broken O1-C2, C3-H4; formed O1-H4
barrier: 77.2 kcal/mol
reaction energy: 1.1 kcal/mol